Easiest reactions found, calculated (gas phase, electronic energies; closed-shell steps only; from a machine-learned potential)

Reactions of COC(=O)[C@H]1CCC=C[C@@H]1C(C)=O

| product | barrier (kcal/mol) | reaction energy (kcal/mol) |
|---|---|---|
| CO[C@@H]1O[C@H]2C=C(C(C)=O)[C@@H]1CC2 | 89.5 ± 2.1 | 20.3 ± 0.5 |

Reactions of CC(=O)C[C@H]1C=CCC[C@@H]1C(C)=O

| product | barrier (kcal/mol) | reaction energy (kcal/mol) |
|---|---|---|
| CC(=O)CC1=C[C@H]2CC[C@@H]1[C@@]2(C)O | 66.9 ± 0.6 | 7.9 ± 0.5 |
| C=C1O[C@@H]2CC[C@H]1[C@@H](CC(C)=O)C2 | 73.8 ± 0.5 | 6.8 ± 0.5 |
| C=C[C@H](CC(C)=O)[C@H](C=C)C(C)=O | 92.2 ± 2.1 | 24.4 ± 0.5 |